Computed reactions and barriers (electronic energies, gas phase; relative to separate molecules; machine-learned potential, ±2 kcal/mol)

CN([SiH2]F)[CH3:1].O=C=[C:2]=CN=[O:3]>>CN([SiH2]F)[CH2:1][O:3]/N=C\[CH:2]=C=O
broken C1–H4; formed C1–O3, H4–C2
barrier 17.8 kcal/mol, energy change -58.0 kcal/mol